Computed reactions, easiest found (gas phase, electronic energies; relative to separate molecules; closed-shell steps only; from a machine-learned potential, ±0.5 kcal/mol)

Start: COO.S=C=S
1. COOC(=S)S; barrier 44 kcal/mol; reaction energy 4 kcal/mol  (addition)

---

Start: BC.S=C=S
1. CBSC=S; barrier 14 kcal/mol; reaction energy -23 kcal/mol  (addition)
2. C[BH-]1[S+]=C1S; barrier 28 kcal/mol; reaction energy -10 kcal/mol

---

Start: O=[N+]([O-])O.S=C=S
1. O=[N+]([O-])OC(=S)S; barrier 38 kcal/mol; reaction energy 16 kcal/mol  (addition)
2. ON1OSC(=S)O1; barrier 50 kcal/mol; reaction energy 28 kcal/mol  ([3+2] cycloaddition)